Calculated reactions (gas phase, electronic energies; relative to separate molecules; closed-shell steps only; from a machine-learned potential, ±0.6 kcal/mol)

From BO.C=NCP(C)C

| product | barrier (kcal/mol) |
|---|---|
| CN(BO)CP(C)C | 17 |
| BOCNCP(C)C | 34 |

From BO.C/N=C/CN

| product | barrier (kcal/mol) |
|---|---|
| CN(BO)CCN | 14 |
| BOC(CN)NC | 31 |

From BO.C#C/C=N/C

| product | barrier (kcal/mol) |
|---|---|
| BOC(=C)/C=N/C | 54 |
| C[N+]1=CC([BH2-]O)=C1 | 55 |
| BO/C=C/C=N/C | 57 |
| C=C=C[N+](=C)[BH2-]O | 82 |

From C=NCSC.NO

| product | barrier (kcal/mol) |
|---|---|
| CSCNCNO | 43 |
| C=NCS.CON | 71 |

From C=NCOC(C)=O.NO

| product | barrier (kcal/mol) |
|---|---|
| C=NCO.CC(=O)NO | 42 |
| CC(=O)OCNCNO | 44 |

From C/N=C/C(N)=O.NO

| product | barrier (kcal/mol) |
|---|---|
| C/N=C/C(N)(O)NO | 35 |
| CNC(NO)C(N)=O | 43 |

From C/N=C/C(F)F.NO

| product | barrier (kcal/mol) |
|---|---|
| CNC(ON)C(F)F | 38 |

From C/N=C/NC(C)=O.NO

| product | barrier (kcal/mol) |
|---|---|
| C/N=C/NC(C)(O)NO | 35 |
| CNC(NO)NC(C)=O | 44 |